Isomers by computed energy, kcal/mol (electronic energies, gas phase; best shapes found)

| isomer | energy |
|---|---|
| CNCN(CBr)C(C)=O | 0.0 |
| CC1(O)CNCN1CBr | 4.0 ± 0.6 |
| CN1CN(CBr)C1(C)O | 21.5 ± 0.6 |
| C=C(O)N(CBr)CNC | 24.9 ± 0.6 |

---

| isomer | energy |
|---|---|
| S=C(S)CS | 0.0 |
| SCC1SS1 | 0.2 ± 0.3 |
| S=S=CCS | 9.9 ± 0.3 |
| S=CC[SH]=S | 24.8 ± 0.3 |

---

| isomer | energy |
|---|---|
| C=C(S)C=O | 0.0 |
| C=COC=S | 11.8 ± 0.3 |
| O=C1CC1S | 25.6 ± 0.4 |
| C=C1OC1S | 33.5 ± 0.3 |

---

| isomer | energy |
|---|---|
| C=CC=C=C(C)NC=O | 0.0 |
| C=CC(C#CC)OC=N | 20.1 ± 0.6 |
| C=C=C1[C@H](C)[C@@H]1OC=N | 35.8 ± 0.6 |

---

| isomer | energy |
|---|---|
| C=CC(OC=N)S(C)(=O)=O | 0.0 |
| C=CC(OC=N)=S(C)(=O)O | 40.0 ± 0.7 |
| C=CC1OC(N)OS1(=C)=O | 41.7 ± 0.7 |
| C=CC(OC=N)S(=C)(=O)O | 42.9 ± 0.7 |

---

| isomer | energy |
|---|---|
| CC1(C#N)CNC=N1 | 0.0 |
| C=C(C#N)CNC=N | 10.9 ± 0.6 |
| C/N=C\N=C(\C)C#N | 20.2 ± 0.6 |